Isomers by computed energy, kcal/mol (gas phase, electronic energies; best shapes found; ±0.6 kcal/mol)

isomer,energy
CCC(C)N(O)C(=O)Cl,0.0
CCC(CC(=O)Cl)NO,2.2
CC[C@H]1C[C@](O)(Cl)N1O,16.3

isomer,energy
S=C1CSC(Cl)(Cl)CS1,0.0
SC1=CC(Cl)(SCl)CS1,0.8
SC1=CSC(Cl)(Cl)CS1,3.6
S=CC(S)SC=C(Cl)Cl,24.6
[S-]C1=CSC(Cl)(Cl)C[SH+]1,41.3

isomer,energy
O=C=C1C(=O)CCC1=O,0.0
C/C=C1/OC(=O)C1=C=O,33.1
C=CC1=C(C=O)C(=O)O1,41.6

isomer,energy
C/N=C(/C)ON(C)C,0.0
CC(=N)CON(C)C,2.9
C=C(CN)ON(C)C,7.7
CN(C)OC1(C)CN1,16.8
[CH2-]/[NH+]=C(\C)ON(C)C,42.3

isomer,energy
Sc1cn[nH]c1,0.0
N=C=C(S)C=N,25.0
[S-]c1c[nH][nH+]c1,34.3
Sc1[c-][nH+][nH]c1,49.1

isomer,energy
C=NCC(C)CO[SiH3],0.0
CC(CO)C/N=C/[SiH3],22.0
CC1CON(C[SiH3])C1,48.3